[4+2] cycloaddition: 10 computed examples (electronic energies, gas phase; relative to separate molecules; machine-learned potential)

(barrier, reaction energy; kcal/mol)
C=P.CN(C)/C=C/c1ccc(Cl)cc1 → CN(C)[C@@H]1C=C2C=CC(Cl)=C[C@@H]2CP1: 17.2 ± 1.1, -9.9 ± 1.0
C#COC(C)=S.CC/C=C/C1=COO1 → CC[C@@H]1C=C2OO[C@@H]2C(OC(C)=S)=C1: 21.3 ± 1.0, -62.9 ± 1.0
C=C/C=C/OC.CC(=O)OC=C=O → CO[C@@H]1C=CCC(=O)[C@H]1OC(C)=O: 24.4 ± 0.5, -52.5 ± 0.5
CC#CC=C=O.c1ccoc1 → CC1=C(C=C=O)[C@@H]2C=C[C@H]1O2: 28.7 ± 0.4, -14.2 ± 0.5
C#N.C=C(C)C=C=O → CC1=CC(=O)C=NC1: 31.4 ± 0.6, -31.8 ± 0.6
Nc1ccccc1.O=C=CCl → NC1=C[C@@H]2C=C[C@H]1C(=O)[C@H]2Cl: 34.8 ± 2.2, -12.5 ± 0.8
C=C/C=C/OC.Cc1ccc(C=C=O)cc1 → CO[C@@H]1C=CC[C@@H]2C(C=C=O)=CC=C(C)[C@@H]21: 38.4 ± 0.7, -4.6 ± 0.6
O=C=Cc1cccs1.Oc1ccccc1 → O=C1[C@@H]2C=C[C@@H](C(O)=C2)[C@@H]1c1cccs1: 40.2 ± 1.2, -3.6 ± 1.1
C=C/C=C/N(C)C.Oc1ccccc1 → CN(C)[C@@H]1C=CC[C@@H]2C(O)=CC=C[C@@H]21: 40.5 ± 1.2, 0.1 ± 1.0
O=C=CC=O.Oc1ccccc1 → O=C[C@@H]1C(=O)[C@@H]2C=C[C@H]1C(O)=C2: 45.0 ± 0.5, 0.9 ± 0.5